Calculated reactions, lowest barriers found (gas phase, electronic energies; products apart; closed-shell steps only; from a machine-learned potential)

CCC(C)P(C)C
1. CCC(C)CPC; barrier 132 ± 2 kcal/mol, ΔE +5 ± 1 kcal/mol

CCN(C)C(=S)N(C)O
1. CCN(C)C1(S)ON1C; barrier 45 ± 1 kcal/mol, ΔE +27 ± 1 kcal/mol
2. C=NC(=S)N(C)CC.O; barrier 60 ± 1 kcal/mol, ΔE -21 ± 1 kcal/mol  (loss of water)
3. C/N=C(/S)N(C)O.C=C; barrier 63 ± 1 kcal/mol, ΔE +38 ± 1 kcal/mol  (loss of ethylene)
4. CC/N=C(\[S-])[N+](C)(C)O; barrier 68 ± 1 kcal/mol, ΔE +8 ± 1 kcal/mol  ([1,3] shift of a group)
5. C=C.CNC(=S)N(C)O; barrier 79 ± 1 kcal/mol, ΔE +19 ± 1 kcal/mol  (loss of ethylene)

CCC(C)Oc1ccccc1
1. C/C=C/C.O=C1C=CC=CC1; barrier 58 ± 1 kcal/mol, ΔE +35 ± 1 kcal/mol
2. C=CCC.O=C1C=CC=CC1; barrier 59 ± 1 kcal/mol, ΔE +37 ± 1 kcal/mol
3. C/C=C/C.Oc1ccccc1; barrier 65 ± 1 kcal/mol, ΔE +16 ± 1 kcal/mol

CC(=N)[C@@H]1C[C@@]1(N)S
1. C/C(N)=C/CC(=N)S; barrier 15 ± 1 kcal/mol, ΔE -13 ± 1 kcal/mol
2. CC(=N)[C@@H]1C[C@@]1([NH3+])[S-]; barrier 31 ± 1 kcal/mol, ΔE +15 ± 1 kcal/mol  ([1,3] hydrogen shift)
3. CC(=N)C(C)C(N)=S; barrier 47 ± 1 kcal/mol, ΔE -27 ± 1 kcal/mol
4. CC(=N)C1CC1=N.S; barrier 58 ± 1 kcal/mol, ΔE +30 ± 1 kcal/mol  (loss of hydrogen sulfide)
5. C/C(N)=C1/CC1(N)S; barrier 69 ± 1 kcal/mol, ΔE +14 ± 1 kcal/mol  ([1,3] hydrogen shift)
6. C[C@]1(N)N[C@@]2(S)C[C@@H]12; barrier 73 ± 1 kcal/mol, ΔE +17 ± 1 kcal/mol

CCC=C=C(C)CCC
1. C=C.C=C(C)/C=C/CC; barrier 55 ± 1 kcal/mol, ΔE +12 ± 1 kcal/mol  (loss of ethylene)
2. C=CC.CC#CCCC; barrier 57 ± 1 kcal/mol, ΔE +23 ± 1 kcal/mol  (loss of propene)
3. C#CC(C)CCC.C=C; barrier 62 ± 1 kcal/mol, ΔE +29 ± 1 kcal/mol  (loss of ethylene)
4. CCCC1(C)C=CCC1; barrier 105 ± 1 kcal/mol, ΔE -25 ± 1 kcal/mol

C[C@@]1(C#N)CN2O[C@]2(NN)O1
1. C[C@@]1(C#N)C=N[C@@](O)(NN)O1; barrier 49 ± 2 kcal/mol, ΔE -44 ± 1 kcal/mol
2. CC1(C#N)CNO/C(=N/N)O1; barrier 69 ± 1 kcal/mol, ΔE -1 ± 1 kcal/mol
3. C=C(C#N)CN1OC1(O)NN; barrier 74 ± 1 kcal/mol, ΔE +10 ± 1 kcal/mol
4. CC1(C#N)CNO/C(=N\N)O1; barrier 74 ± 1 kcal/mol, ΔE -1 ± 1 kcal/mol
5. CC1(C#N)C[NH+]([O-])/C(=N/N)O1; barrier 77 ± 1 kcal/mol, ΔE +19 ± 1 kcal/mol

CC#CC(C=O)CC
1. CCC=C=C(C)C=O; barrier 54 ± 1 kcal/mol, ΔE -5 ± 1 kcal/mol  ([1,3] shift of a group)
2. CCc1coc(C)c1; barrier 57 ± 1 kcal/mol, ΔE -33 ± 1 kcal/mol
3. C=C.CC=C=CC=O; barrier 60 ± 1 kcal/mol, ΔE +24 ± 1 kcal/mol  (loss of ethylene)
4. CCC1=C=C(C)OC1; barrier 61 ± 1 kcal/mol, ΔE +30 ± 1 kcal/mol
5. CC#C/C(=C/O)CC; barrier 69 ± 1 kcal/mol, ΔE +4 ± 1 kcal/mol  ([1,3] hydrogen shift)
6. CC#C/C(=C\O)CC; barrier 70 ± 1 kcal/mol, ΔE 0 ± 1 kcal/mol  ([1,3] hydrogen shift)

NC(F)(P)/C(F)=C/CO
1. F.NC(=P)/C(F)=C/CO; barrier 41 ± 1 kcal/mol, ΔE +7 ± 1 kcal/mol  (loss of hydrogen fluoride)
2. F.N=C(P)/C(F)=C/CO; barrier 43 ± 1 kcal/mol, ΔE +11 ± 1 kcal/mol  (loss of hydrogen fluoride)
3. N[C@@]1(F)P[C@@]1(F)CCO; barrier 61 ± 2 kcal/mol, ΔE 0 ± 1 kcal/mol
4. C=C(F)C(N)(F)P.C=O; barrier 93 ± 1 kcal/mol, ΔE +19 ± 1 kcal/mol  (loss of formaldehyde)
5. N=C(F)P.OC/C=C\F; barrier 106 ± 1 kcal/mol, ΔE +19 ± 1 kcal/mol

CC1CON(CN)PC1
1. CC1CO[PH](=NCN)C1; barrier 45 ± 2 kcal/mol, ΔE -43 ± 1 kcal/mol  ([1,2] shift of a group)

C[Si](C)(C)CC(=O)S
1. C[Si](C)(C)CC(O)=S; barrier 30 ± 1 kcal/mol, ΔE +2 ± 1 kcal/mol  ([1,3] hydrogen shift)
2. C=C(S)O[Si](C)(C)C; barrier 36 ± 1 kcal/mol, ΔE -3 ± 1 kcal/mol  ([1,3] shift of a group)
3. C=C=O.C[Si](C)(C)S; barrier 50 ± 1 kcal/mol, ΔE +17 ± 1 kcal/mol  (loss of ketene)
4. C[Si](C)(C)C=C=O.S; barrier 57 ± 1 kcal/mol, ΔE +24 ± 1 kcal/mol  (loss of hydrogen sulfide)
5. C.C[Si]1(C)CC(=O)S1; barrier 58 ± 1 kcal/mol, ΔE 0 ± 1 kcal/mol  (loss of methane)
6. C[Si](C)(C)/C=C(\O)S; barrier 65 ± 1 kcal/mol, ΔE +19 ± 1 kcal/mol  ([1,3] hydrogen shift)

CCC(C)CC
1. C=C.CCCC; barrier 115 ± 1 kcal/mol, ΔE +26 ± 1 kcal/mol  (loss of ethylene)

C[C@@]12C[C@H](CO)C[C@@H]1O2
1. C[C@@]1(O)C[C@@H]2CO[C@H]1C2; barrier 51 ± 1 kcal/mol, ΔE -14 ± 1 kcal/mol
2. CC1=C[C@H](CO)C[C@@H]1O; barrier 59 ± 1 kcal/mol, ΔE -8 ± 1 kcal/mol
3. C=C1C[C@H](CO)C[C@@H]1O; barrier 62 ± 1 kcal/mol, ΔE -2 ± 1 kcal/mol
4. C[C@@H]1C[C@H](CO)CC1=O; barrier 64 ± 2 kcal/mol, ΔE -19 ± 1 kcal/mol
5. C[C@]1(O)C=C[C@@H](CO)C1; barrier 65 ± 1 kcal/mol, ΔE -7 ± 1 kcal/mol
6. C=C1C[C@@H]2O[C@]2(C)C1.O; barrier 74 ± 1 kcal/mol, ΔE +12 ± 1 kcal/mol  (loss of water)
7. C=O.C[C@@]12CCC[C@@H]1O2; barrier 92 ± 1 kcal/mol, ΔE +21 ± 1 kcal/mol  (loss of formaldehyde)